[1,2] shift of a group, calculated (gas phase, no zero-point energy; closed-shell steps only; from a machine-learned potential)

(barrier; kcal/mol)
- C=C1[Si@@H](C(C)C)[C@]1(Br)SO → C=C1[C-](Br)[S+](O)[SiH]1C(C)C: 14 ± 1
- CC(=O)COCOC[N+](=O)[O-] → CC(=O)COCOCON=O: 50 ± 1
- C#CCCOCOC[N+](=O)[O-] → C#CCCOCOCON=O: 51 ± 1
- O=CC(/C=C/C1CCC1)[N+](=O)[O-] → O=CC(/C=C/C1CCC1)ON=O: 57 ± 1
- COC/C=C\C(C=O)[N+](=O)[O-] → COC/C=C\C(C=O)ON=O: 58 ± 1
- C=C(N)C=O → N[C]CC=O: 58 ± 1
- COC/C=C/C(C=O)[N+](=O)[O-] → COC/C=C/C(C=O)ON=O: 59 ± 1
- C=C(C#N)C(C)F → [C-]#[N+]C(=C)C(C)F: 61 ± 1
- N#CC1=C(O)C(O)C1 → N#C[C@@]1([C]O)C[C@@H]1O: 61 ± 1
- CP(C)C(C=O)/C=C/[N+](=O)[O-] → CP(C)C(C=O)/C=C/ON=O: 62 ± 1
- CB(O)C(=N)C=N → CB(O)N[C]C=N: 73 ± 2
- C=C(CC)C(=N)[SiH3] → C=C([C]N[SiH3])CC: 86 ± 2